Loss of hydrogen chloride: 12 computed examples (gas phase, no zero-point energy; products apart; closed-shell steps only)

(reaction energy; kcal/mol)
CCOC(F)(Cl)/N=C\S | CCO/C(F)=N\C=S.Cl | 12.1 ± 0.6
CCC(CN)(NO)C(O)(O)Cl | CCC(CN)(NO)C(=O)O.Cl | -2.5 ± 0.8
SNNCCl | C=NNS.Cl | 10.6 ± 0.3
CC1=C(F)[C@H](C)[C@]1(S)Cl | CC1=C(F)C(C)C1=S.Cl | 8.2 ± 0.6
CC(O)(Cl)C=C=NO | C=C(O)C=C=NO.Cl | 16.6 ± 0.6
C=CC(S)(Cl)CO | C=CC(=S)CO.Cl | 8.8 ± 0.5
N/N=C1\NC(Cl)C(=O)O1 | Cl.N/N=C1\N=CC(=O)O1 | 12.2 ± 0.6
C/C=C(\Cl)NN | CC=C=NN.Cl | 22.0 ± 0.4
C#C[C@H](CC)[C@@H](S)Cl | C#C/C(=C/S)CC.Cl | 11.9 ± 0.6
C[C@H]1CONC[C@@H]1Cl | CC1=CCNOC1.Cl | 19.7 ± 0.6
SNNCCl | Cl.SN1CN1 | 28.3 ± 0.3
CC1(CCl)COC1 | C=C1CCOC1.Cl | 1.8 ± 0.5